Calculated reactions, lowest barriers found (electronic energies, gas phase; closed-shell steps only)

CC1=C=C(F)ONC1=O

| product | reaction energy (kcal/mol) | barrier (kcal/mol) | kind |
|---|---|---|---|
| CC1=C(C(=O)F)NC1=O | -74 ± 1 | 13 ± 2 | [1,3] shift of a group |
| CC1=C=C(F)ON=C1O | -4 ± 1 | 41 ± 1 | [1,3] hydrogen shift |

C=N/C(Cl)=C\NN

| product | reaction energy (kcal/mol) | barrier (kcal/mol) | kind |
|---|---|---|---|
| C/N=C(\Cl)[CH-][NH+]=N | 2 ± 1 | 64 ± 1 | [1,6] hydrogen shift |